Calculated reactions and barriers (gas phase, electronic energies; relative to the pair in contact; products in contact; closed-shell steps only; ±0.7 kcal/mol)

reactant: CC(C)COC(=O)[O:1][CH3:2].[Br-:3]
product: CC(C)COC(=O)[O-:1].[CH3:2][Br:3]
bonds: broken O1–C2; formed C2–Br3
barrier: 62.1 kcal/mol
reaction energy: 8.3 kcal/mol